Loss of carbon monoxide, calculated reaction energy and barrier (electronic energies, gas phase; reactants and products apart; closed-shell steps only; from a machine-learned potential)

reaction energy, barrier in kJ/mol
C=C(N)SC=O.OC1(F)CCN1 → CC(N)=S.OC1(F)CCN1.[C-]#[O+]: -51 ± 4, 124 ± 4
Br.C/C=C/C=O → Br.C=CC.[C-]#[O+]: +20 ± 2, 177 ± 2
CN([SiH3])CC#CCC=O → C=C=CCN(C)[SiH3].[C-]#[O+]: -4 ± 3, 193 ± 3
CC(S)(CO)C(Cl)=C=O → C[C@@]1(CO)S[C@@H]1Cl.[C-]#[O+]: -34 ± 3, 201 ± 3
C=C(C=O)C1=NC=CC1 → C=C=C1CC=CN1.[C-]#[O+]: +112 ± 3, 217 ± 3
C=C(C)C=O → C=CC.[C-]#[O+]: +23 ± 1, 380 ± 1